Loss of water, calculated (electronic energies, gas phase; products apart; closed-shell steps only)

barrier, reaction energy in kcal/mol
CP/C(C)=C(\CBr)NO → C=C(PC)C(=N)CBr.O: 45.1 ± 2.1, -23.5 ± 0.6
C=C(CN)C(C)(N)O → C=C(CN)C(C)=N.O: 50.9 ± 0.6, 8.0 ± 0.6
CCC(O)C(N)=C=O → C/C=C/C(N)=C=O.O: 64.0 ± 0.6, 9.2 ± 0.6
C=C(C)C(C)(O)CCOC → C=C(C)C(=C)CCOC.O: 69.5 ± 0.4, 12.6 ± 0.4